Loss of carbon dioxide, calculated reaction energy (electronic energies, gas phase; products apart; closed-shell steps only; from a machine-learned potential, ±0.4 kcal/mol)

(reaction energy; kcal/mol)
O=C(O)C(O)C(=O)CO | O/C=C(/O)CO.O=C=O | +6.9
O=C(O)C(O)C(=O)CO | O/C=C(\O)CO.O=C=O | +1.8
CC(C)C(Cl)C(=O)O | CC(C)CCl.O=C=O | -8.1
O=C(O)CC(O)C(=O)CO | CC(O)C(=O)CO.O=C=O | -5.4